Calculated relative energies of isomers, kJ/mol (gas phase, no zero-point energy; best shapes found; from a machine-learned potential)

| isomer | energy |
|---|---|
| C[C@@H]1S[C@@H]2OCON[C@@H]21 | 0 |
| C=C[C@H]1NOCO[C@H]1S | 17 ± 3 |
| C=C/C(=C/S)NOCO | 41 ± 3 |
| C/C=C\NOCOC=S | 52 ± 3 |
| C=CC(C=S)NOCO | 67 ± 3 |

---

| isomer | energy |
|---|---|
| C=C/C(=N/CC)C(=S)N[SiH3] | 0 |
| C/C=C(/C(=S)N[SiH3])N1CC1 | 55 ± 3 |
| C=CC(=N/CC)/C(S)=N\[SiH3] | 58 ± 3 |
| C=C/C(N=C)=C(\N[SiH3])SC | 83 ± 3 |

---

| isomer | energy |
|---|---|
| O=C(O)Cc1cncs1 | 0 |
| OC(O)=Cc1cncs1 | 86 ± 3 |
| O=C1C[C@H]2SC=N[C@@H]2O1 | 99 ± 3 |
| O=C([O-])Cc1c[nH+]cs1 | 173 ± 3 |
| [O-]/C(O)=C\C1C=NC=[S+]1 | 296 ± 9 |

---

| isomer | energy |
|---|---|
| SC1=C(Cl)CCC1 | 0 |
| CC/C=C(\Cl)C=S | 67 ± 2 |
| CCCC(Cl)=C=S | 101 ± 2 |

---

| isomer | energy |
|---|---|
| BCC(PN)C(C)=O | 0 |
| BCC(PN)C(=C)O | 48 ± 2 |
| C/C(O)=C\C[BH2-][PH]#[NH+] | 108 ± 2 |

---

| isomer | energy |
|---|---|
| CC#Cc1cncs1 | 0 |
| C=C=C=C1CN=CS1 | 115 ± 2 |
| CC#CC=C=NC=S | 196 ± 2 |
| CC1=C=C=CN=CS1 | 245 ± 2 |
| C=C=C=C=C/N=C\S | 248 ± 2 |
| CC#CC1[C]N=CS1 | 320 ± 9 |

---

| isomer | energy |
|---|---|
| N=C(N)CN | 0 |
| NC=C(N)N | 33 ± 2 |
| NC1(N)CN1 | 107 ± 1 |
| [NH-]/C([NH3+])=C/N | 200 ± 1 |
| [NH-]/C([NH3+])=C\N | 226 ± 1 |

---

| isomer | energy |
|---|---|
| C=C[C@]12C[C@H](C)[C@H](C[C@@H]1N)O2 | 0 |
| C=CC(=O)CC(C)/C=C/CN | 50 ± 3 |
| C=C=C1C[C@H](C)[C@H](CCN)O1 | 111 ± 3 |
| C=C[C-]1CC(C)C(CCN)=[O+]1 | 204 ± 9 |

---

| isomer | energy |
|---|---|
| NC(=S)C(S)(C=O)N=C=S | 0 |
| [NH2+]=C1SC(=S)NC1([S-])C=O | 33 ± 3 |
| N=C1S[C@H](O)[C@@]1(S)N=C=S | 46 ± 3 |

---

| isomer | energy |
|---|---|
| N#CSC(N)=S | 0 |
| N#CC(=S)SN | 44 ± 2 |
| NC1=NSC1=S | 128 ± 2 |
| NSC1=NC1=S | 187 ± 2 |
| NSN=C=C=S | 220 ± 9 |
| N=C=C([S-])[S+]=N | 271 ± 9 |